Reactions found by calculation (electronic energies, gas phase; relative to separate molecules; products apart, ions in contact; closed-shell steps only)

C=C(OC)[CH:1]([CH3:2])[Cl:3] → C=C(OC)[CH:1]=[CH2:2].[ClH:3] (loss of hydrogen chloride): broken C1-Cl3, C2-H4; formed Cl3-H4; barrier 53.7 ± 0.5 kcal/mol, ΔE +17.0 ± 0.5 kcal/mol

COC(=[CH2:1])[CH:2](C)[Cl:3] → CO/C([CH2:1][Cl:3])=[CH:2]/C ([1,3] shift of a group): broken C2-Cl3; formed C1-Cl3; barrier 57.2 ± 2.1 kcal/mol, ΔE +2.9 ± 0.5 kcal/mol

CC(Cl)C(=[CH2:1])[O:2][CH3:3] → CC(Cl)C([CH2:1][CH3:3])=[O:2] ([1,3] shift of a group): broken O2-C3; formed C1-C3; barrier 77.5 ± 0.5 kcal/mol, ΔE -20.6 ± 0.5 kcal/mol

COC(=[CH2:1])[CH:2](C)Cl → CO/C([CH3:1])=[C:2](/C)Cl ([1,3] hydrogen shift): broken C2-H3; formed C1-H3; barrier 77.5 ± 0.5 kcal/mol, ΔE +4.0 ± 0.5 kcal/mol

C=[C:1]([O:2]C)[CH:3](C)Cl → C=[C:1]=[C:3](C)Cl.C[OH:2] (loss of methanol): broken C1-O2, C3-H4; formed O2-H4; barrier 82.0 ± 0.5 kcal/mol, ΔE +34.9 ± 0.5 kcal/mol

CC(Cl)[C:2](O[CH3:3])=[CH2:1] → C[C@@H](Cl)[C@H:2]1O[CH2:3][CH2:1]1 (rearrangement): broken C3-H4; formed C1-C3, C2-H4; barrier 83.9 ± 2.1 kcal/mol, ΔE +2.1 ± 0.5 kcal/mol

---

C[C@H]1[C@H:1]2[C@@H:2](F)[C@@:3]12N → CC(/[CH:1]=[CH:2]\F)[C:3]N (rearrangement): broken C1-C3, C2-C3; barrier 32.3 ± 0.5 kcal/mol, ΔE +6.6 ± 0.5 kcal/mol

---

CC1(C)C/C(=N/C=[NH:1])C1=[S:2] → CC1(C)CC2=C1[S:2][NH:1]C=N2 (ring closure (ring of 6)): formed N1-S2; barrier 22.5 ± 2.1 kcal/mol, ΔE +6.2 ± 0.7 kcal/mol

CC1(C)C/C(=N/[CH:1]=N)C1=[S:2] → CC1(C)CC(N=[C:1]=N)=C1[SH:2] ([1,5] hydrogen shift): broken C1-H3; formed S2-H3; barrier 28.6 ± 0.7 kcal/mol, ΔE -3.5 ± 0.7 kcal/mol

C[C:2]1([CH3:1])C/C(=N/C=N)[C:3]1=S → C[C:2](C/C(=N/C=N)[CH:3]=S)=[CH2:1] (rearrangement): broken C1-H4, C2-C3; formed C3-H4; barrier 62.9 ± 0.7 kcal/mol, ΔE +3.2 ± 0.7 kcal/mol

C[C:1]1(C)C/C(=N/[CH:2]=N)[C:3]1=S → C[CH:1](C)CC(N=[C:2]=N)=[C:3]=S (rearrangement): broken C1-C3, C2-H4; formed C1-H4; barrier 70.7 ± 2.1 kcal/mol, ΔE +1.3 ± 0.7 kcal/mol

CC1(C)C(=S)/C(=[N:2]\C=N)[CH2:1]1 → CC1(C)C(=S)C([NH:2]C=N)=[CH:1]1 ([1,3] hydrogen shift): broken C1-H3; formed N2-H3; barrier 81.5 ± 0.7 kcal/mol, ΔE -6.0 ± 0.7 kcal/mol

---

COC[C:2](C)(C#[CH:1])[O:3][CH2:4]C → COC[C:2](C)=C=[CH2:1].C[CH:4]=[O:3] (loss of acetaldehyde): broken C2-O3, C4-H5; formed C1-H5; barrier 45.1 ± 0.4 kcal/mol, ΔE +1.2 ± 0.4 kcal/mol

C#C[C:1](COC)([CH3:2])[O:3]CC → C#C[C:1](COC)=[CH2:2].CC[OH:3] (loss of ethanol): broken C1-O3, C2-H4; formed O3-H4; barrier 68.3 ± 0.4 kcal/mol, ΔE +14.6 ± 0.4 kcal/mol

COCC(C)(OC[CH3:3])[C:2]#[CH:1] → COCC1(C)OC[CH2:3][C:2]1=[CH2:1] (rearrangement): broken C3-H4; formed C1-H4, C2-C3; barrier 77.8 ± 0.4 kcal/mol, ΔE -33.6 ± 0.4 kcal/mol

---

C=CC1[NH:3][SiH2:4]1.CC1O[SiH2:1][S:2]1 → C=C[C@@H]1[NH:3][SiH2:1]O[C@@H](C)[S:2][SiH2:4]1 (two become one): broken Si1-S2, N3-Si4; formed Si1-N3, S2-Si4; barrier 9.1 ± 0.7 kcal/mol, ΔE -59.1 ± 0.7 kcal/mol

CC1O[SiH2:1]S1.N1[SiH2]C1[CH:3]=[CH2:2] → C[C@@H]1O[Si@@H:1]([CH2:2][CH2:3][C@@H]2N[SiH2]2)S1 (addition): broken Si1-H4; formed Si1-C2, H4-C3; barrier 29.1 ± 0.7 kcal/mol, ΔE -33.5 ± 0.7 kcal/mol

---

CC(C)(N)N=[CH2:1].C[C:3]#CC=[CH2:2] → CC(C)(N)/N=[CH:1]\[C:3](C)=C=C[CH3:2] (addition): broken C1-H4; formed C1-C3, H4-C2; barrier 55.8 ± 0.8 kcal/mol, ΔE -20.9 ± 0.8 kcal/mol

C=NC(C)(C)[NH2:1].CC#C[CH:3]=[CH2:2] → C=NC(C)(C)[NH:1][CH:3](C#CC)[CH3:2] (addition): broken N1-H4; formed N1-C3, H4-C2; barrier 59.1 ± 0.8 kcal/mol, ΔE -13.6 ± 0.8 kcal/mol

---

C/C(=[C:1](/C)O)[CH:2](C[NH2:4])[Cl:3] → CC1=[CH:2]C[NH2+:4][C:1]1(C)O.[Cl-:3] (loss of chloride): broken C2-Cl3; formed C1-N4; barrier 33.3 ± 0.6 kcal/mol, ΔE -13.3 ± 0.6 kcal/mol

C/C(=[C:1](/C)O)[CH:2](Cl)[CH2:3][NH2:4] → C/C([CH:1](C)O)=[CH:2]/Cl.[CH2:3]=[NH:4] (fragmentation): broken C2-C3, N4-H5; formed C1-H5; barrier 61.0 ± 0.6 kcal/mol, ΔE +28.1 ± 0.6 kcal/mol

C/C(O)=C(/C)[CH:1](Cl)C[NH2:2] → C/C(O)=C(/C)[C-:1](Cl)C[NH3+:2] ([1,3] hydrogen shift): broken C1-H3; formed N2-H3; barrier 65.6 ± 0.6 kcal/mol, ΔE +61.1 ± 0.6 kcal/mol

C/C(C(Cl)CN)=[C:2](/[CH3:1])[OH:3] → CC(C(Cl)CN)=[C:2]=[CH2:1].[OH2:3] (loss of water): broken C1-H4, C2-O3; formed O3-H4; barrier 83.3 ± 0.6 kcal/mol, ΔE +28.6 ± 0.6 kcal/mol

---

Br[C:1]1=[N:2][CH2:3]C2=N[P:4]1NC2 → Br[C:1]#[N:2].C1N[P:4]=NC1=[CH2:3] (retro-[4+2] cycloaddition): broken C1-P4, N2-C3; barrier 20.6 ± 0.6 kcal/mol, ΔE -8.7 ± 0.7 kcal/mol

Br[C:1]1=NCC2=N[P:2]1N[CH2:3]2 → Br/[CH:1]=N/Cc1n[p:2][nH][cH:3]1 (rearrangement): broken C1-P2, C3-H4; formed C1-H4; barrier 22.4 ± 2.1 kcal/mol, ΔE -41.6 ± 0.7 kcal/mol

BrC1=NC[C:1]2=N[P:2]1[NH:3][CH2:4]2 → BrC1=NC[CH:1]([CH:4]=[NH:3])N=[P:2]1 (rearrangement): broken P2-N3, C4-H5; formed C1-H5; barrier 46.2 ± 0.7 kcal/mol, ΔE -6.8 ± 0.6 kcal/mol

BrC1=N[CH2:1]C2=[N:2]P1NC2 → BrC1=N[CH:1]=C2CNP1[NH:2]2 ([1,3] hydrogen shift): broken C1-H3; formed N2-H3; barrier 53.2 ± 0.6 kcal/mol, ΔE +2.4 ± 0.7 kcal/mol

BrC1=NCC2=[N:1][P:2]1[NH:3]C2 → BrC1=NCC(=[NH:1])C[N:3]=[P:2]1 (rearrangement): broken N1-P2, N3-H4; formed N1-H4; barrier 64.7 ± 0.6 kcal/mol, ΔE -4.4 ± 0.7 kcal/mol